Reactions found by calculation (electronic energies, gas phase; reactants and products apart; closed-shell steps only)

reactant: Cc1c(F)[o:4][s:3][nH:2][o:1]1
product: CC(C(F)=[O:4])=[O:1].[NH:2]=[S:3]
bonds: broken O1-N2, S3-O4
barrier: 5.5 ± 0.6 kcal/mol
reaction energy: -28.9 ± 2.1 kcal/mol

reactant: CC(C)(O)[SiH2][CH:3]([CH2:2]C#[C:1]C)[CH3:4]
product: CC(C)(O)[SiH2][CH:3]=[CH2:4].C[CH:1]=C=[CH2:2]
bonds: broken C2-C3, C4-H5; formed C1-H5
barrier: 58.3 ± 0.8 kcal/mol
reaction energy: 25.4 ± 0.8 kcal/mol

reactant: CC(C[C:2]#[C:1]C)[SiH2:3]C(C)(C)O
product: C[C@@H]1C[CH:2]=[C:1](C)[Si@H:3]1C(C)(C)O
bonds: broken Si3-H4; formed C1-Si3, C2-H4
barrier: 60.4 ± 0.8 kcal/mol
reaction energy: -35.9 ± 0.8 kcal/mol

reactant: CC#CCC(C)[SiH2][C:1](C)([CH3:2])[OH:3]
product: CC#CCC(C)[SiH2][C:1](C)=[CH2:2].[OH2:3]
bonds: broken C1-O3, C2-H4; formed O3-H4
barrier: 64.4 ± 0.8 kcal/mol
reaction energy: 9.8 ± 0.8 kcal/mol

reactant: CC(C)(O)[SiH2:4][CH:3](C)[CH2:2]C#[C:1]C
product: CC(C)(O)/[SiH:4]=[CH:3]\C.C[CH:1]=C=[CH2:2]
bonds: broken C2-C3, Si4-H5; formed C1-H5
barrier: 67.4 ± 0.8 kcal/mol
reaction energy: 45.9 ± 0.8 kcal/mol

reactant: CC#CCC(C)[SiH2][C:1](C)([CH3:2])[OH:3]
product: CC#CCC(C)[SiH2][C:1](C)=[O:3].[CH4:2]
bonds: broken C1-C2, O3-H4; formed C2-H4
barrier: 87.6 ± 0.8 kcal/mol
reaction energy: 9.4 ± 0.8 kcal/mol

reactant: BrC1CO[C:4]1=[O:3].O=[C:2]=CC=[NH:1]
product: O=[C:2]1C=C[NH:1][C@:4]2(OC[C@@H]2Br)[O:3]1
bonds: formed N1-C4, C2-O3
barrier: 9.8 ± 0.8 kcal/mol
reaction energy: -28.6 ± 0.8 kcal/mol

reactant: O=C1OC[CH:3]1Br.O=[C:2]=CC=[NH:1]
product: O=C1OC[C:3]1(Br)[C:2](=O)/C=C\[NH2:1]
bonds: broken C3-H4; formed N1-H4, C2-C3
barrier: 28.6 ± 0.8 kcal/mol
reaction energy: -35.9 ± 0.8 kcal/mol

reactant: N=C[CH:1]=[C:2]=O.O=[C:3]1C(Br)C[O:4]1
product: N=C[C@H:1]1[C:2](=O)[O:4]C[C@H](Br)[C:3]1=O
bonds: broken C3-O4; formed C1-C3, C2-O4
barrier: 34.6 ± 0.8 kcal/mol
reaction energy: -36.8 ± 0.8 kcal/mol

reactant: O=C1O[CH2:3]C1Br.O=[C:2]=CC=[NH:1]
product: O=C1O[C@@H:3]([C:2](=O)/C=C\[NH2:1])[C@@H]1Br
bonds: broken C3-H4; formed N1-H4, C2-C3
barrier: 35.3 ± 0.8 kcal/mol
reaction energy: -35.9 ± 0.8 kcal/mol

reactant: BrC1CO[C:4]1=[O:3].N=[CH:1]C=[C:2]=O
product: N=[C:1]=C[C:2](=O)[O:3][C@@H:4]1OC[C@@H]1Br
bonds: broken C1-H5; formed C2-O3, H5-C4
barrier: 43.0 ± 0.8 kcal/mol
reaction energy: -3.9 ± 0.8 kcal/mol

reactant: N#CC(=O)[CH:1]([OH:2])[PH2:3]
product: N#CC(=O)[CH:1]=[PH:3].[OH2:2]
bonds: broken C1-O2, P3-H4; formed O2-H4
barrier: 50.3 ± 0.5 kcal/mol
reaction energy: 10.4 ± 0.5 kcal/mol

reactant: N#C[C:1](C(O)[PH2:3])=[O:2]
product: N#C[C@:1]1([OH:2])[C@@H](O)[PH:3]1
bonds: broken P3-H4; formed C1-P3, O2-H4
barrier: 57.1 ± 2.1 kcal/mol
reaction energy: 8.7 ± 0.5 kcal/mol

reactant: O=C(C#[N:1])C(O)[PH2:2]
product: [O-]C1=C=[NH+:1][PH:2]C1O
bonds: broken P2-H3; formed N1-P2, N1-H3
barrier: 64.2 ± 0.5 kcal/mol
reaction energy: 26.0 ± 0.5 kcal/mol

reactant: N#CC(=[O:1])[CH:2](O)P
product: N#C/C([OH:1])=[C:2](\O)P
bonds: broken C2-H3; formed O1-H3
barrier: 69.0 ± 0.5 kcal/mol
reaction energy: 3.0 ± 0.5 kcal/mol

reactant: O=C(C(O)[PH2:3])[C:2]#[N:1]
product: O=C1C(O)[PH:3][C:2]1=[NH:1]
bonds: broken P3-H4; formed N1-H4, C2-P3
barrier: 76.4 ± 0.6 kcal/mol
reaction energy: 9.0 ± 0.5 kcal/mol

reactant: N#C[C:1](C(O)[PH2:3])=[O:2]
product: N#C[C@H:1]1[C@@H](O)[PH:3][O:2]1
bonds: broken P3-H4; formed C1-H4, O2-P3
barrier: 80.9 ± 0.5 kcal/mol
reaction energy: 1.6 ± 0.5 kcal/mol

reactant: C[CH:1]1C=C(NN)[O:2]1
product: C/[CH:1]=C/C(NN)=[O:2]
bonds: broken C1-O2
barrier: 19.9 ± 0.5 kcal/mol
reaction energy: -38.9 ± 0.5 kcal/mol

reactant: C[CH:1]1[CH:2]=[C:3](NN)[O:4]1
product: C[CH:1]=[O:4].NN[C:3]#[CH:2]
bonds: broken C1-C2, C3-O4
barrier: 53.6 ± 0.5 kcal/mol
reaction energy: 26.7 ± 0.5 kcal/mol

reactant: CC1C=[C:1]([NH:2]N)[O:3]1
product: CC(C=[C:1]=[N:2]N)[OH:3]
bonds: broken C1-O3, N2-H4; formed O3-H4
barrier: 72.4 ± 0.5 kcal/mol
reaction energy: -4.2 ± 0.5 kcal/mol

reactant: CC1OC([NH:2]N)=[CH:1]1
product: CC1O/C(=[N:2]\N)[CH2:1]1
bonds: broken N2-H3; formed C1-H3
barrier: 72.7 ± 0.5 kcal/mol
reaction energy: -19.4 ± 0.5 kcal/mol

reactant: C=[C:1]1C(NC)=C[CH2:2]1
product: C=[C:1]=C(C=[CH2:2])NC
bonds: broken C1-C2
barrier: 42.2 ± 0.5 kcal/mol
reaction energy: 7.8 ± 0.5 kcal/mol

reactant: C=C1C[CH:1]=C1N[CH3:2]
product: C=C1C[CH2:1][C-]1[NH+]=[CH2:2]
bonds: broken C2-H3; formed C1-H3
barrier: 80.4 ± 0.5 kcal/mol
reaction energy: 23.5 ± 0.5 kcal/mol

reactant: CNC1=C[CH2:3][C:2]1=[CH2:1]
product: CNC1=C[C@@H:3]2[CH2:1][C@H:2]12
bonds: broken C3-H4; formed C1-C3, C2-H4
barrier: 82.0 ± 2.1 kcal/mol
reaction energy: 18.4 ± 0.5 kcal/mol

reactant: CNC1=C[CH2:2]C1=[CH2:1]
product: CNC1=C[CH:2]=C1[CH3:1]
bonds: broken C2-H3; formed C1-H3
barrier: 87.0 ± 0.5 kcal/mol
reaction energy: 32.2 ± 0.5 kcal/mol

reactant: CNC1=[CH:2]CC1=[CH2:1]
product: CNC1=C2C[CH:2]1[CH2:1]2
bonds: formed C1-C2
barrier: 88.4 ± 0.5 kcal/mol
reaction energy: 78.3 ± 0.5 kcal/mol

reactant: C[SiH2]CC(C)(CO[NH2:3])[CH:2]=[CH2:1]
product: C[SiH2]C[C@]1(C)CO[NH:3][C@H:2]1[CH3:1]
bonds: broken N3-H4; formed C1-H4, C2-N3
barrier: 53.8 ± 0.7 kcal/mol
reaction energy: -15.8 ± 0.7 kcal/mol

reactant: C=CC(C[SiH2]C)(C[O:2][NH2:3])[CH3:1]
product: C=CC(C[SiH2]C)(C[OH:2])[CH2:1][NH2:3]
bonds: broken C1-H4, O2-N3; formed C1-N3, O2-H4
barrier: 80.3 ± 2.1 kcal/mol
reaction energy: -34.3 ± 0.7 kcal/mol

reactant: C#C[C@@H]1NN1[C@:1](C)(C=[O:2])[CH2:3][NH2:4]
product: C#CC1NN1/[C:1](C)=C/[OH:2].[CH2:3]=[NH:4]
bonds: broken C1-C3, N4-H5; formed O2-H5
barrier: 48.7 ± 0.8 kcal/mol
reaction energy: 31.3 ± 0.8 kcal/mol

reactant: C#C[C@@H]1[NH:1][N:2]1[C@@:3](C)(CN)[CH:4]=O
product: C#CC([NH:1][CH:4]=O)/[N:2]=[C:3](/C)CN
bonds: broken N1-N2, C3-C4; formed N1-C4
barrier: 53.5 ± 0.8 kcal/mol
reaction energy: -47.0 ± 0.8 kcal/mol

reactant: C[C@@](CN)(N1N[C@H]1[C:2]#[CH:1])[CH:3]=O
product: C[C@@]1(CN)N2N[C@H]2[C:2](=[CH2:1])[C:3]1=O
bonds: broken C3-H4; formed C1-H4, C2-C3
barrier: 69.3 ± 0.8 kcal/mol
reaction energy: -44.2 ± 0.8 kcal/mol

reactant: C#[C:1][C@@H:2]1[NH:3][N:4]1[C@](C)(C=O)CN
product: C#[C:1][NH:3]/[CH:2]=[N:4]\C(C)(C=O)CN
bonds: broken C1-C2, N3-N4; formed C1-N3
barrier: 87.6 ± 2.1 kcal/mol
reaction energy: -25.8 ± 0.8 kcal/mol

reactant: CN1C[CH2:1][CH:2]1[F:3]
product: CN1C[CH:1]=[CH:2]1.[FH:3]
bonds: broken C1-H4, C2-F3; formed F3-H4
barrier: 44.1 ± 0.4 kcal/mol
reaction energy: 25.2 ± 0.4 kcal/mol

reactant: C[N:1]1[CH2:2][CH2:3][CH:4]1F
product: C/[N:1]=[CH:4]\F.[CH2:2]=[CH2:3]
bonds: broken N1-C2, C3-C4
barrier: 62.7 ± 2.0 kcal/mol
reaction energy: 13.7 ± 0.4 kcal/mol

reactant: C[N:1]1[CH2:2][CH2:3][CH:4]1F
product: C[N:1]=[CH2:2].F[CH:4]=[CH2:3]
bonds: broken N1-C4, C2-C3
barrier: 66.9 ± 2.0 kcal/mol
reaction energy: 21.9 ± 0.4 kcal/mol

reactant: C[N:1]1[CH2:2]C[CH:3]1[F:4]
product: C/[N:1]=[CH:3]/C[CH2:2][F:4]
bonds: broken N1-C2, C3-F4; formed C2-F4
barrier: 76.1 ± 0.5 kcal/mol
reaction energy: -6.6 ± 0.4 kcal/mol

reactant: C1C[CH:3]([F:4])[N:2]1[CH3:1]
product: C1C[CH:3]=[N:2]1.[CH3:1][F:4]
bonds: broken C1-N2, C3-F4; formed C1-F4
barrier: 94.1 ± 0.4 kcal/mol
reaction energy: 25.9 ± 0.4 kcal/mol

reactant: CCO/C(C)=C(/C)[CH:1]([OH:2])[SH:3]
product: CCO/C(C)=C(/C)[CH:1]=[S:3].[OH2:2]
bonds: broken C1-O2, S3-H4; formed O2-H4
barrier: 38.5 ± 0.7 kcal/mol
reaction energy: 7.6 ± 0.7 kcal/mol

reactant: CCO/C(C)=C(/C)[CH:1]([OH:2])[SH:3]
product: CCO/C(C)=C(/C)[CH:1]=[O:2].[SH2:3]
bonds: broken C1-S3, O2-H4; formed S3-H4
barrier: 41.2 ± 0.7 kcal/mol
reaction energy: 9.2 ± 0.7 kcal/mol

reactant: CCO/[C:1](C)=[C:2](/C)C(O)[SH:3]
product: CCO[C@:1]1(C)[C@H:2](C)[C@H](O)[S:3]1
bonds: broken S3-H4; formed C1-S3, C2-H4
barrier: 52.1 ± 0.7 kcal/mol
reaction energy: -6.4 ± 0.7 kcal/mol

reactant: CC[O:1]/[C:2](C)=[C:3](/C)[CH:4](S)[OH:5]
product: CC[OH:1].C[C:2]#[C:3]C.S[CH:4]=[O:5]
bonds: broken O1-C2, C3-C4, O5-H6; formed O1-H6
barrier: 74.2 ± 0.7 kcal/mol
reaction energy: 39.5 ± 0.7 kcal/mol

reactant: C/C(C(O)S)=[C:3](\C)[O:2][CH2:1]C
product: C/C(C(O)S)=[CH:3]/C.C[CH:1]=[O:2]
bonds: broken C1-H4, O2-C3; formed C3-H4
barrier: 77.7 ± 2.1 kcal/mol
reaction energy: 9.5 ± 0.7 kcal/mol

reactant: B1OC([OH:3])=[CH:4]S1.O=C(Cl)O[CH:2]=[NH:1]
product: O=C(Cl)O[C@H:2]([NH2:1])[C@@H:4]1SBOC1=[O:3]
bonds: broken O3-H5; formed N1-H5, C2-C4
barrier: 11.5 ± 0.8 kcal/mol
reaction energy: -37.2 ± 0.8 kcal/mol

reactant: B1OC([OH:3])=[CH:4]S1.N=CO[C:1](Cl)=[O:2]
product: N=CO[C@@:1](Cl)([OH:2])[C@@H:4]1SBOC1=[O:3]
bonds: broken O3-H5; formed C1-C4, O2-H5
barrier: 16.7 ± 0.8 kcal/mol
reaction energy: -15.5 ± 0.9 kcal/mol

reactant: B1OC([OH:3])=CS1.O=C(Cl)O[CH:2]=[NH:1]
product: O=C(Cl)O[CH:2]([NH2:1])[O:3]C1=CSBO1
bonds: broken O3-H4; formed N1-H4, C2-O3
barrier: 25.8 ± 0.9 kcal/mol
reaction energy: -17.6 ± 0.9 kcal/mol

reactant: B1OC([OH:3])=CS1.N=CO[C:1](Cl)=[O:2]
product: N=CO[C:1](Cl)([OH:2])[O:3]C1=CSBO1
bonds: broken O3-H4; formed C1-O3, O2-H4
barrier: 40.3 ± 0.9 kcal/mol
reaction energy: 1.7 ± 0.9 kcal/mol

reactant: ClCC/N=C/[SH:1].[SiH3]C(C=[CH2:2])=[S:3]
product: [SiH3]/C(=C/[CH3:2])[S:3][S:1]/C=N/CCCl
bonds: broken S1-H4; formed S1-S3, H4-C2
barrier: 20.1 ± 0.8 kcal/mol
reaction energy: -27.1 ± 0.8 kcal/mol

reactant: S/[CH:1]=[N:2]/CCCl.[SiH3]C(C=[CH2:3])=[S:4]
product: [SiH3]C1=C[CH2:3][CH:1](S)[N:2](CCCl)[S:4]1
bonds: formed C1-C3, N2-S4
barrier: 20.6 ± 0.8 kcal/mol
reaction energy: -24.9 ± 0.8 kcal/mol

reactant: ClCC/[N:2]=C/[SH:1].[SiH3]C(=S)[CH:4]=[CH2:3]
product: [SiH3]C(=S)[CH:4]([N:2](C=[S:1])CCCl)[CH3:3]
bonds: broken S1-H5; formed N2-C4, H5-C3
barrier: 23.6 ± 0.8 kcal/mol
reaction energy: -27.9 ± 0.8 kcal/mol

reactant: C=C[C:3]([SiH3])=[S:4].S/[CH:1]=N/[CH2:2]CCl
product: C=C[C@@H:3]([SiH3])[S:4][C@@H:1](S)/N=[CH:2]/CCl
bonds: broken C2-H5; formed C1-S4, H5-C3
barrier: 24.0 ± 0.8 kcal/mol
reaction energy: -14.6 ± 0.8 kcal/mol